Isomers by computed energy, eV (electronic energies, gas phase; best shapes found)

CCC(C)(C)/C(N)=C(/Cl)Br < CC[C@](C)(Cl)[C@]1(N)C[C@H]1Br < CC[C@@]1(C)C[C@]1(N)[C@H](Cl)Br < CC[C@@]1(C)C[C@]1([NH3+])[C-](Cl)Br
0.00, 0.06 ± 0.03, 0.09 ± 0.03, 2.77 ± 0.03

---

CC(=N)C=N < C=C(N)C=N < CC1(N)C=N1 < [CH]/N=C(/C)N
0.00, 0.16 ± 0.02, 1.19 ± 0.02, 1.70 ± 0.02

---

C[C@H]1C(=O)CC[C@@H]1Cl < C[C@@H]1C(=O)[C@H](C)[C@H]1Cl < C/C=C(\O)C/C=C/Cl < CC[C@@H](Cl)[C@@H]1CC1=O < C[C@@H]1[C@@H](Cl)[C@@H]2C[C@]12O
0.00, 0.81 ± 0.02, 1.32 ± 0.02, 1.81 ± 0.02, 1.89 ± 0.02

---

CCCC(F)C(=O)C=P < CCCC(F)C(=P)C=O < CCC[C@@H](F)[C@]1(O)C=P1 < CCC[C@@H](F)[C@]12O[C@H]1P2
0.00, 0.01 ± 0.03, 0.73 ± 0.03, 1.92 ± 0.03

---

OC1(CCl)CC=CC1 < ClCC1=CCCCO1 < CC1CC/C(=C\Cl)O1 < CC1CC=C(CCl)O1 < C=CCCC(=O)CCl < C=CC/C=C(\O)CCl < ClC[C@@]12CC[C@@H](C1)O2 < C=CCC/C(O)=C\Cl < C=CCOC(=C)CCl
0.00, 0.17 ± 0.02, 0.20 ± 0.02, 0.21 ± 0.02, 0.39 ± 0.02, 0.74 ± 0.02, 0.80 ± 0.02, 0.84 ± 0.02, 1.21 ± 0.02

---

C/C=C(C#N)/C(C=O)=C\O < CCC(C#N)C(=C=O)C=O < CCC(C#N)=C(C=O)C=O < C/C=C(C#N)\C(C=O)=C/O < CCC(=C=N)C(=C=O)C=O
0.00, 0.01 ± 0.03, 0.17 ± 0.03, 0.28 ± 0.03, 1.05 ± 0.03

---

C=C=C1N(C)CCC1(C)CCl < C=C/C(=N\C)C(C)(C=C)CCl < CN=C=CCC/C=C(\C)CCl < C=C[C@@]1(N=C)[C@H](C)[C@]1(C)CCl
0.00, 0.14 ± 0.03, 0.33 ± 0.03, 0.34 ± 0.03

---

C[C@H]1S[C@@H](CCO)[Si@@](C)(Cl)S1 < CC(=S)OCC[C@H](S)[Si@@H](C)Cl < CC(=S)S[C@@H](CCO)[Si@@H](C)Cl < CC(=S)SC[C@@H](CO)[Si@@H](C)Cl < C=C(S)S[C@@H](CCO)[Si@@H](C)Cl
0.00, 1.25 ± 0.03, 1.29 ± 0.03, 1.31 ± 0.03, 1.93 ± 0.03

---

C=CC(F)/C=C/C=O < C=CC(F)/C=C\C=O < C=C[C@@H](F)[C@@H]1C=CO1
0.00, 0.08 ± 0.02, 1.12 ± 0.02

---

CCO/C=N/C#N < N=C=NCCC=O < N#C/N=C/CCO < N#C/N=C\CCO < N#CNC1CCO1
0.00, 0.16 ± 0.02, 0.25 ± 0.02, 0.33 ± 0.02, 0.65 ± 0.02